Calculated reactions and barriers (electronic energies, gas phase; products apart)

C[C:1]1(C)C=N[O:2]1>>C[C:1](C)=CN=[O:2]
broken C1–O2
Ea = 158 ± 2 kJ/mol, reaction energy 4 ± 2 kJ/mol

C[C:1]1(C)[CH:2]=[N:3][O:4]1>>C[C:1](C)=[O:4].[CH:2]#[N:3]
broken C1–C2, N3–O4
Ea = 162 ± 9 kJ/mol, reaction energy -163 ± 2 kJ/mol

CC1(C)O[N:2]=[CH:1]1>>CC1(C)O[NH:2][C:1]1
broken C1–H3; formed N2–H3
Ea = 312 ± 2 kJ/mol, reaction energy 158 ± 2 kJ/mol

C[C:1]1(C)ON=[CH:2]1>>C[CH:1](C)O[N+]#[C-:2]
broken C1–C2, C2–H3; formed C1–H3
Ea = 331 ± 2 kJ/mol, reaction energy 78 ± 2 kJ/mol